Lowest calculated barriers found (electronic energies, gas phase; relative to the pair in contact; products in contact; closed-shell steps only; from a machine-learned potential)

reaction, barrier, reaction energy (kJ/mol)
CC(=O)OC(=O)CCO.[Br-]>>CC(=O)Br.O=C([O-])CCO  94 ± 3  80 ± 3
CC(=O)OC(=O)CCO.[Br-]>>C=C=O.O=C(O)CCO.[Br-]  187 ± 3  66 ± 3
CC(=O)OC(=O)CC1CO1.[Br-]>>CC(=O)CC(=O)OC(C)=O.[Br-]  269 ± 9  -125 ± 3
CC(=O)OC(=O)Cc1ccc(Cl)cc1.[Br-]>>CC(=O)Br.O=C([O-])Cc1ccc(Cl)cc1  115 ± 5  93 ± 5